Isomers by computed energy, kcal/mol (electronic energies, gas phase; best shapes found; from a machine-learned potential, ±0.7 kcal/mol)

OC1=CC(Cl)SC1 < CSC(Cl)C=C=O < C=C(O)C(Cl)C=S
0, 15, 20

CC1OCC=C(F)C1=O < C=CC(F)C(=O)C(C)=O < CC1OC=CC(F)=C1O < O=C1[C@@H]2C[C@@]1(F)CCO2
0, 4, 6, 12

COC(=O)C(C)(C)/C=N/N < COC(=O)/C(C)=C\N(C)N < COC(OC)=C(C)/C=N/N < COC(OC)=C(C)CN=N < COC1(/C(C)=C\NN)CO1 < COC1(OC)C(C)=CN1N ≈ COC(OC)=C(C)[CH-][NH+]=N
0, 11, 34, 44, 48, 55, 55

C#CC(CC(C)=O)(OC)OC < C#CC(CCC=O)(OC)OC < C#CC(CC1CO1)(OC)OC < CO[C@@]12C[C@@]3(CO3)C[C-]1[O+]2C
0, 5, 27, 64

N#CC(=O)c1ccncn1 < N#CC(=O)C1=N[C@@H]2N=C[C@H]12 < N#CC(=O)[C@@]12N=C1[C@@H]2C=N
0, 70, 104

COC(C#N)(CCC(=O)O)OC < COC(C#N)(CC=C(O)O)OC < COC1(OC)CC=C(O)OC1=N
0, 22, 25

C[C@@H]1NCO[C@@H]1OCCl < ClCOC1CCNCO1 < C=CC(OCN)OCCl
0, 2, 17

COC(O)(CC(F)F)OC < COCC(O)(OC)C(F)F < COC(CO)(OC)C(F)F
0, 13, 15

CC(=O)N(C)/N=C(\C)ON < CN1N[C@@]2(C)ON[C@]1(C)O2 < C=C1OC(C)(ON)NN1C
0, 6, 17

CO[C@@]1(c2ccco2)C[C@@H](O)CO1 < COC(CC=O)(OC)c1ccco1 < C=C=CC(=O)C(CC=O)(OC)OC < C#CCC(=O)C(CC=O)(OC)OC < C=COC1C=COC1=C(OC)OC
0, 12, 39, 43, 47